Computed reactions, easiest found (electronic energies, gas phase; products apart)

C=C=C(N)/C(S)=N/C

| product | barrier (kcal/mol) | reaction energy (kcal/mol) | kind |
|---|---|---|---|
| C=CC(=[NH2+])/C([S-])=N/C | 18.1 ± 0.6 | -9.6 ± 0.6 | [1,4] hydrogen shift |
| C=NC1(S)C(C)=C1N | 63.5 ± 0.6 | 18.9 ± 0.6 |  |
| C=C=C(N)C(=S)NC | 65.8 ± 0.6 | -11.8 ± 0.6 |  |

C=CC(N)(CO)C(=C)C

| product | barrier (kcal/mol) | reaction energy (kcal/mol) | kind |
|---|---|---|---|
| C=CC(N)=C(C)C.C=O | 40.1 ± 0.6 | 12.3 ± 0.6 | loss of formaldehyde |
| C=C(C)/C(N)=C/C.C=O | 42.8 ± 0.6 | 10.3 ± 0.6 | loss of formaldehyde |
| C[C@@]12CC[C@@H]1[C@]2(N)CO | 63.8 ± 2.1 | 10.2 ± 0.6 |  |
| C=CC1(N)COC1(C)C | 67.6 ± 0.6 | 3.8 ± 0.6 |  |
| C#C.CC(C)=C(N)CO | 68.2 ± 0.6 | 35.4 ± 0.6 | loss of acetylene |
| C=C(C)[C@@]1(N)CO[C@@H]1C | 70.9 ± 0.6 | 4.8 ± 0.6 |  |
| C=C[C@@]1(N)COC[C@@H]1C | 79.4 ± 0.6 | -8.7 ± 0.7 |  |
| C=CC(N)C(=C)C.C=O | 85.9 ± 0.6 | 20.2 ± 0.6 | loss of formaldehyde |

CCC(C)C(=S)C(O)O

| product | barrier (kcal/mol) | reaction energy (kcal/mol) | kind |
|---|---|---|---|
| CCC(C)C(=S)C=O.O | 44.7 ± 0.6 | 10.3 ± 0.6 | loss of water |
| CC[C@@H](C)[C@]1(S)O[C@H]1O | 48.1 ± 0.6 | 13.0 ± 0.6 |  |
| CC[C@@H](C)[C@@]1(S)O[C@@H]1O | 48.2 ± 0.6 | 14.8 ± 0.6 |  |
| C/C=C(\S)C(O)O.C=C | 49.1 ± 0.6 | 27.3 ± 0.6 | loss of ethylene |
| C/C=C\C.OC(O)C=S | 53.3 ± 0.6 | 29.5 ± 0.6 |  |

C[C@@H]1/C(=C(/O)CN)O[C@H]1N

| product | barrier (kcal/mol) | reaction energy (kcal/mol) | kind |
|---|---|---|---|
| C[C@@H](C=N)C(=O)[C@@H](O)CN | 31.9 ± 0.7 | -15.9 ± 0.7 |  |
| CC(C=N)/C(O)=C(/O)CN | 35.0 ± 0.7 | -8.9 ± 0.7 |  |

C=C(C)C1=C(S)C(C)CC1

| product | barrier (kcal/mol) | reaction energy (kcal/mol) | kind |
|---|---|---|---|
| CC(C)=C1CCC(C)C1=S | 21.3 ± 0.7 | -3.5 ± 0.7 | [1,5] hydrogen shift |
| C=C(C)C(=C=S)CCCC | 70.6 ± 0.7 | 19.4 ± 0.7 |  |
| C.C=C=C1CCC(C)C1=S | 76.2 ± 0.7 | 30.5 ± 0.7 | loss of methane |

C[C@@H]1CC(=O)O[C@]1(C)C=C=O

| product | barrier (kcal/mol) | reaction energy (kcal/mol) | kind |
|---|---|---|---|
| CC1=CC(=O)OC(=O)CC1C | 40.5 ± 0.4 | -8.8 ± 0.4 | [3,3] sigmatropic shift |

COCC1CCOSC1=S

| product | barrier (kcal/mol) | reaction energy (kcal/mol) | kind |
|---|---|---|---|
| COCC(CC=O)C(=S)S | 54.5 ± 0.7 | -7.1 ± 0.7 |  |
| COCC1=C(S)SOCC1 | 58.9 ± 0.7 | 5.5 ± 0.7 | [1,3] hydrogen shift |
| C=CC(COC)C(=S)SO | 69.0 ± 0.7 | 4.7 ± 0.7 |  |
| C.O=CC1CCOSC1=S | 88.3 ± 2.1 | -1.4 ± 0.7 | loss of methane |

CCC1CN=C1COC=O

| product | barrier (kcal/mol) | reaction energy (kcal/mol) | kind |
|---|---|---|---|
| C=N/C(=C/CC)COC=O | 35.4 ± 0.7 | -0.5 ± 0.7 | ring opening |
| CCC1CN/C1=C/OC=O | 72.7 ± 0.7 | 5.0 ± 0.7 | [1,3] hydrogen shift |